Calculated reaction energies (electronic energies, gas phase; reactants and products apart; machine-learned potential, ±0.8 kcal/mol)

reactant: N#CCO.Oc1ccccc1
product: N=C(CO)C1C=CC=CC1=O
reaction energy: 6.5 kcal/mol

reactant: N#CCO.Oc1ccccc1
product: OCC1=N[C@H]2C=C[C@@H]1C(O)=C2
reaction energy: 19.5 kcal/mol

reactant: N#CCO.Oc1ccccc1
product: OCC1=N[C@@]2(O)C=C[C@@H]1C=C2
reaction energy: 17.4 kcal/mol

reactant: N#CCO.Oc1ccccc1
product: OCC1=N[C@@H]2C=C[C@@]1(O)C=C2
reaction energy: 22.8 kcal/mol

reactant: N#CCO.Oc1ccccc1
product: OCC1=N[C@H]2C=C[C@@H]1C=C2O
reaction energy: 19.6 kcal/mol

reactant: N#CCO.Oc1ccccc1
product: N=C(CO)Oc1ccccc1
reaction energy: -11.8 kcal/mol

reactant: N#CCO.Oc1ccccc1
product: OC=C=NC1C=C(O)C=CC1
reaction energy: 41.3 kcal/mol

* * *

reactant: C=P(C)(C)C.CCO
product: CCOP(C)(C)(C)C
reaction energy: -21.9 kcal/mol

reactant: C=P(C)(C)C.CCO
product: CCCO.CP(C)C
reaction energy: -26.4 kcal/mol

reactant: C=P(C)(C)C.CCO
product: CCCP(C)(C)(C)O
reaction energy: -29.3 kcal/mol

* * *

reactant: Br.O=C(O)CO
product: OCC(O)(O)Br
reaction energy: 4.7 kcal/mol

reactant: Br.O=C(O)CO
product: O.O=C(Br)CO
reaction energy: 8.9 kcal/mol